Computed reactions and their energies (gas phase, no zero-point energy; relative to separate molecules; ±3 kJ/mol)

reactant: N#C/N=C/Cl.O=BOC(=O)F
product: [O-]B1OC(F)=NC(=[N+]=CCl)O1
reaction energy: -113 kJ/mol